Reactions found by calculation (gas phase, electronic energies; products apart)

CCC[C:1]1(C)C2=C(C(=O)S2)[S:2]1>>CCC/[C:1](C)=C1\SC(=O)C1=[S:2]
broken C1–S2
Ea = 18.9 ± 2.1 kcal/mol; ΔE -31.7 ± 0.8 kcal/mol

CCC[C:1]1(C)C2=C(C(=O)S2)[S:2]1>>CCC/[C:1](C)=C1/SC(=O)C1=[S:2]
broken C1–S2
Ea = 19.2 ± 2.1 kcal/mol; ΔE -32.0 ± 0.8 kcal/mol

CCC(/C(NC)=[C:2](\C)F)=[CH2:1]>>CCC1=C(NC)[C:2](C)(F)[CH2:1]1
formed C1–C2
Ea = 36.8 ± 0.7 kcal/mol; ΔE -1.7 ± 0.7 kcal/mol

CCC(/C(NC)=C(/F)[CH3:2])=[CH2:1]>>CC/C(=C(\NC)C(F)=[CH2:2])[CH3:1]
broken C2–H3; formed C1–H3
Ea = 40.2 ± 0.7 kcal/mol; ΔE 0.6 ± 0.7 kcal/mol

C=[C:1](/C(NC)=[C:4](\C)F)[CH2:2][CH3:3]>>C=[C:1]=C(NC)[CH:4](C)F.[CH2:2]=[CH2:3]
broken C1–C2, C3–H5; formed C4–H5
Ea = 64.8 ± 0.7 kcal/mol; ΔE 37.9 ± 0.7 kcal/mol